Calculated reactions (electronic energies, gas phase; closed-shell steps only)

product, barrier (kcal/mol)

CP(C)CNC(=O)CC(C)(C)C
CC(C)(C)C.CP(C)CN=C=O	88.0 ± 0.9
CC(=O)CC(C)(C)C.CP1CN1	107.9 ± 0.9


C=C(C)CC(=O)NCc1ccc(C#N)cc1
C=C(C)C.N#Cc1ccc(CN=C=O)cc1	56.7 ± 1.1


CS(=O)CNC(=O)CC(=O)O
C=NC(=O)CC(=O)O.CSO	26.7 ± 0.8
C[S+](O)[CH-]NC(=O)CC(=O)O	51.0 ± 0.8  ([1,3] hydrogen shift)
[CH2-][S+](O)CNC(=O)CC(=O)O	53.8 ± 0.8  ([1,3] hydrogen shift)
[CH2-][S+]1CNC(O)(CC(=O)O)O1	55.8 ± 0.8
CC(=O)NCS(C)=O.O=C=O	77.9 ± 0.8  (loss of carbon dioxide)


C=CCCC(=O)NCC(F)(F)F
C=CCC/C(O)=N\CC(F)(F)F	46.9 ± 0.8  ([1,3] hydrogen shift)
OC1(NCC(F)(F)F)CC=CC1	65.6 ± 0.9
O=C1CCC(NCC(F)(F)F)C1	68.5 ± 0.8
FC(F)(F)C/N=C1/CCCCO1	70.0 ± 0.8
CC1CC=C(NCC(F)(F)F)O1	75.6 ± 0.8
O=C1CCCCN1CC(F)(F)F	76.8 ± 0.8
C=C(O)NCC(F)(F)F.C=C=C	85.0 ± 0.8


CCCNC(=O)CC(=O)OO
CCCN/C(O)=C\C(=O)OO	55.1 ± 0.8  ([1,3] hydrogen shift)
CCC[NH2+]/C([O-])=C\C(=O)OO	64.7 ± 0.8  ([1,3] hydrogen shift)
CCCN1C(=O)CC1=O.OO	67.8 ± 0.8
CCCNC(=O)/C=C(\O)OO	72.9 ± 0.8  ([1,3] hydrogen shift)
CC(=O)OO.CCCN=C=O	81.9 ± 0.8
C=NC(=O)CC(=O)OO.CC	100.3 ± 0.8  (loss of ethane)


CNC(=O)CS
C/N=C(/O)CS	47.5 ± 0.4  ([1,3] hydrogen shift)
CN/C(O)=C\S	61.3 ± 0.4  ([1,3] hydrogen shift)
C[NH2+]/C([O-])=C\S	73.3 ± 0.4  ([1,3] hydrogen shift)
COC(=N)CS	74.7 ± 0.4  ([1,3] shift of a group)
CN=C=O.CS	86.4 ± 0.5  (loss of methanethiol)


C=CCCNC(=O)Cc1ccco1
C=CC.C=NC(=O)Cc1ccco1	57.7 ± 0.9  (loss of propene)


COP(=O)(OC)OCC(=O)NCN
COP1(O)(OC)OCC(=O)N1CN	37.2 ± 0.9
COP1(O)(OC)OC=C(NCN)O1	57.0 ± 0.9
COP1(O)(OCC(=O)NCN)CO1	69.4 ± 0.9
COP(=O)(OC)N(CN)C(=O)CO	78.9 ± 0.9


COC(=O)CNC(=O)CP(C)C
COC1(O)CN=C(CP(C)C)O1	48.3 ± 0.8
COC(=O)C/N=C(/O)CP(C)C	51.4 ± 0.8  ([1,3] hydrogen shift)
COC(=O)CN/C(O)=C\P(C)C	64.1 ± 0.9  ([1,3] hydrogen shift)
COC(=O)CN.CP(C)C=C=O	73.8 ± 0.8
COC(=O)CN=C=O.CP(C)C	87.1 ± 0.8


COCNC(=O)CN[N+](=O)[O-]
COCNC(=O)C/N=[N+](\[O-])O	42.7 ± 0.8  ([1,3] hydrogen shift)
COCNC(=O)C=N.O=NO	49.8 ± 0.8
C=N.COCNC(=O)ON=O	72.9 ± 0.8
COCNC(=O)CO[N+](=N)[O-]	80.4 ± 0.8  ([1,3] shift of a group)


CNC(=O)CCCl
C/N=C(/O)CCCl	46.4 ± 0.5  ([1,3] hydrogen shift)
CN/C(O)=C\CCl	60.4 ± 0.5  ([1,3] hydrogen shift)
C=CC(=O)NC.Cl	60.6 ± 0.5  (loss of hydrogen chloride)
CN/C(O)=C/CCl	69.6 ± 0.5  ([1,3] hydrogen shift)
COC(=N)CCCl	74.2 ± 0.5  ([1,3] shift of a group)
CCCl.CN=C=O	86.5 ± 0.5


CC(=O)CC(=O)NCC(F)(F)F
C=C(C)O.O=C=NCC(F)(F)F	45.6 ± 0.8
C=C(O)CC(=O)NCC(F)(F)F	70.9 ± 0.8  ([1,3] hydrogen shift)
CC(=O)CC(=O)NC=C(F)F.F	75.6 ± 0.8  (loss of hydrogen fluoride)